Isomers, calculated energies in eV (gas phase, no zero-point energy; best shapes found; from a machine-learned potential, ±0.02 eV)

| isomer | energy |
|---|---|
| CC(=O)C1SC1=O | 0.00 |
| CC1OC(=O)C1=S | 0.06 |
| C[C@H]1S[C@]12OC2=O | 1.02 |